Easiest reactions found, calculated (electronic energies, gas phase; products apart; machine-learned potential, ±3 kJ/mol)

From CC/C(S)=C(/COCO)N=O
* C=O.CC/C(S)=C(/CO)N=O, activation energy 203 kJ/mol; energy change 75 kJ/mol  (loss of formaldehyde)
* C[C@H]1ON=C(COCO)[C@H]1S, activation energy 242 kJ/mol; energy change -99 kJ/mol
* CCC(=S)/C(COCO)=N/O, activation energy 248 kJ/mol; energy change -52 kJ/mol  ([1,5] hydrogen shift)
* OCOCC1=NOCCC1S, activation energy 312 kJ/mol; energy change -73 kJ/mol